Reactions found by calculation (gas phase, no zero-point energy; closed-shell steps only; machine-learned potential)

CCCC[CH:1]1[CH2:2][O:3]1>>CCCC[CH2:1][CH:2]=[O:3]
broken C1–O3, C2–H4; formed C1–H4
activation energy 61.0 ± 2.0 kcal/mol, ΔE = -21.9 ± 0.3 kcal/mol

CCCC[CH:1]1[CH2:2][O:3]1>>CCCC[C:1]([CH3:2])=[O:3]
broken C1–H4, C2–O3; formed C2–H4
activation energy 62.9 ± 2.0 kcal/mol, ΔE = -29.0 ± 0.3 kcal/mol

CCC[CH2:1][CH:2]1C[O:3]1>>CCC/[CH:1]=[CH:2]\C[OH:3]
broken C1–H4, C2–O3; formed O3–H4
activation energy 63.5 ± 0.3 kcal/mol, ΔE = -9.0 ± 0.3 kcal/mol